Lowest calculated barriers found (electronic energies, gas phase; reactants and products apart; from a machine-learned potential, ±3 kJ/mol)

C=C(Cl)C(=O)Cl.S[C@]12CC[C@H]1O2
→ C=C(Cl)C(=O)S[C@]12CC[C@H]1O2.Cl: barrier 117 kJ/mol   energy change -34 kJ/mol
→ O=C(Cl)[C@@H](Cl)CS[C@]12CC[C@H]1O2: barrier 179 kJ/mol   energy change -106 kJ/mol

* * *

CC(C)C1(C)CC=C(Cl)O1
→ CC(C)[C@]1(C)C[C@@H]1C(=O)Cl: barrier 194 kJ/mol   energy change -16 kJ/mol
→ C=C(C/C=C(\O)Cl)C(C)C: barrier 208 kJ/mol   energy change 57 kJ/mol
→ CC(C)C(C)/C=C\C(=O)Cl: barrier 237 kJ/mol   energy change -23 kJ/mol
→ C/C(=C/CC(=O)Cl)C(C)C: barrier 247 kJ/mol   energy change -26 kJ/mol
→ C=C(CCC(=O)Cl)C(C)C: barrier 247 kJ/mol   energy change -22 kJ/mol
→ C/C(=C\CC(=O)Cl)C(C)C: barrier 250 kJ/mol   energy change -27 kJ/mol
→ C[C@H]1CC(Cl)=CC[C@@]1(C)O: barrier 451 kJ/mol   energy change -49 kJ/mol

* * *

F[C@](S)(Br)[C@H]1CO1
→ Br.FC(=S)C1CO1: barrier 168 kJ/mol   energy change 45 kJ/mol
→ F.S=C(Br)C1CO1: barrier 203 kJ/mol   energy change 31 kJ/mol
→ F[C@@]1(S)OC[C@@H]1Br: barrier 205 kJ/mol   energy change -43 kJ/mol
→ F.S/C(Br)=C1/CO1: barrier 290 kJ/mol   energy change 94 kJ/mol

* * *

ClC1C=CC=C1.NC=C=CS
→ N/C=C1/[C@H](S)[C@@H]2C=C[C@H]1[C@H]2Cl: barrier 61 kJ/mol   energy change -189 kJ/mol
→ N[C@H]1/C(=C/S)[C@H]2C=C[C@@H]1[C@@H]2Cl: barrier 67 kJ/mol   energy change -179 kJ/mol
→ N/C=C1\[C@H](S)[C@H]2C=C[C@@H]1[C@H]2Cl: barrier 69 kJ/mol   energy change -200 kJ/mol
→ N/C=C(\C=S)[C@H]1C=C[C@@H](Cl)C1: barrier 84 kJ/mol   energy change -222 kJ/mol
→ N[C@H](C#CS)[C@H]1C=C[C@@H](Cl)C1: barrier 135 kJ/mol   energy change -92 kJ/mol